Substituent effects on [R]c1ccccn1 with vinyl alcohol (addition), calculated (gas phase, electronic energies; relative to separate molecules; lowest routes found; ±0.7 kcal/mol)

R = methoxycarbonyl: C=CO.COC(=O)c1ccccn1 → COC(=O)[C@H]1N=CC=C[C@@H]1CC=O

R,barrier relative to R = H / kcal/mol,reaction energy / kcal/mol
methoxycarbonyl,-2.1,2.4
cyano,-1.7,2.4
chloromethyl,-1.0,1.9
H,0.0,2.6
methyl,2.0,2.2
chloro,3.7,2.8
mercapto,4.5,4.7
(R = H: 48.0 kcal/mol)